Calculated reactions, lowest barriers found (gas phase, no zero-point energy; products apart; machine-learned potential)

# O/C=C/P

| product | barrier (kJ/mol) | reaction energy (kJ/mol) | kind |
|---|---|---|---|
| OC1CP1 | 219 ± 1 | +14 ± 1 |  |
| OCC=P | 247 ± 1 | +26 ± 1 | [1,3] hydrogen shift |
| O=CCP | 254 ± 1 | -29 ± 1 | [1,3] hydrogen shift |
| O=CC=P.[H][H] | 322 ± 2 | +116 ± 1 | loss of hydrogen |
| C#CP.O | 334 ± 1 | +115 ± 1 | loss of water |
| O=C=CP.[H][H] | 372 ± 1 | +105 ± 1 | loss of hydrogen |

# P/C=C/C1CC1

| product | barrier (kJ/mol) | reaction energy (kJ/mol) | kind |
|---|---|---|---|
| C1CC1C1CP1 | 208 ± 9 | -12 ± 2 |  |
| C=C/C=C\CP | 246 ± 9 | -38 ± 2 |  |
| C=CC/C=C/P | 257 ± 9 | -21 ± 2 |  |
| P=CCC1CC1 | 280 ± 2 | +1 ± 2 | [1,3] hydrogen shift |
| C=C(C)/C=C/P | 300 ± 9 | -49 ± 2 |  |